Computed activation energies (electronic energies, gas phase; relative to separate molecules; closed-shell steps only; from a machine-learned potential)

product, barrier (kcal/mol)

# C=C(CC#CCl)C(F)S
C=C(C=S)CC#CCl.F	46.0 ± 0.6  (loss of hydrogen fluoride)
F[C@H](S)[C@@]12CC(Cl)=C1C2	63.8 ± 2.1

# C/C=C(/N)F.C1=CONC1
C[C@H](C(=N)F)[C@H]1CCNO1	29.3 ± 0.7  (addition)
C[C@H](C(=N)F)[C@@H]1CCNO1	32.3 ± 0.7  (addition)
C[C@H](C(=N)F)[C@@H]1CNOC1	37.0 ± 0.7  (addition)

# C[SiH2][C@H]1NCN[C@H]1C
C[SiH2][NH+]1[CH-]C(C)NC1	52.0 ± 0.6  ([1,2] shift of a group)
C=N[C@H]([SiH2]C)[C@H](C)N	61.4 ± 0.6
C=N[C@@H](C)[C@H](N)[SiH2]C	62.6 ± 0.6
C[C@H]1C[Si@H](C)NCN1	73.7 ± 0.6
C/C=N/CNC[SiH2]C	100.6 ± 0.6
C=[SiH2].CC1CNCN1	103.6 ± 0.6

# C=C(Cl)C1ONC1=N
C/C(Cl)=C/ONC#N	47.0 ± 0.6
C=C(Cl)/C=C(/[NH-])[NH+]=O	49.0 ± 2.1  (ring opening)
C=C(Cl)C(C#N)ON	76.0 ± 0.6

# CC[C@H]([C@H](C)Br)C(C)(C)[SiH3]
Br.C=CC(CC)C(C)(C)[SiH3]	50.0 ± 0.7  (loss of hydrogen bromide)
C[C@H](Br)[C@H]1CC[SiH2]C1(C)C.[H][H]	76.4 ± 0.7  (loss of hydrogen)
CC[C@H]([C@H](C)Br)[C@H](C)[SiH2]C	94.5 ± 2.1

# N=NCC(CN)N=N
C=N.N=NC/C=N/N	40.2 ± 0.6
N=CC(CNN)N=N	56.4 ± 0.6
C=NN.N=N/C=C\N	57.5 ± 0.6
N=NC/C(CN)=[NH+]\[NH-]	63.9 ± 0.6
N=NCC1CNNN1	75.7 ± 0.6

# O=N[C@]1(Cl)CC[C@@H](Cl)C1(F)F
FC1(F)C(Cl)=CCC1Cl.N=O	47.7 ± 1.2
O=N[C@]1(Cl)CC[C@H](F)[C@@]1(F)Cl	64.4 ± 0.8
Cl.O=NC1(Cl)CC=CC1(F)F	66.1 ± 0.8  (loss of hydrogen chloride)
F.O=NC1(Cl)CCC(Cl)=C1F	66.3 ± 0.8  (loss of hydrogen fluoride)
O=N[C@@]1(F)CC[C@@H](Cl)[C@@]1(F)Cl	66.9 ± 0.8
Cl.O=NC1=CCC(Cl)C1(F)F	68.1 ± 2.1  (loss of hydrogen chloride)
O=N[C@]1(Cl)C[C@@H](Cl)CC1(F)F	81.6 ± 0.8

# C#CCCl.C1C[C@H]2OC[C@@H]12
ClCC1=C[C@@H]2CC[C@@H]2CO1	63.6 ± 0.7